Addition: 25 computed examples (electronic energies, gas phase; relative to separate molecules; closed-shell steps only)

barrier, reaction energy in kcal/mol
BO.C=C/C=C/P(C)C → CC(BO)/C=C/P(C)C: 16.1 ± 0.6, -30.8 ± 0.6
C/C=C1\NS1.C1=C2CN=C2C1 → C=C[C@@]1([C@]23CC=C2CN3)NS1: 19.0 ± 0.8, -49.5 ± 0.8
C=C(C)C1CCC1.O=[O+][O-] → C=C(C)[C@@H]1CC[C@@H]1OOO: 25.7 ± 2.0, -46.9 ± 0.4
C=C/C=C/c1ccc(N)cc1.Cl → CC(Cl)/C=C/c1ccc(N)cc1: 28.1 ± 1.0, -16.4 ± 0.8
C=C(C)C(C)=O.NN → C=C(C)C(C)(O)NN: 30.0 ± 0.6, -10.0 ± 0.6
C#C/C=C\C=C.Cl → C=C/C=C\C(=C)Cl: 36.0 ± 0.5, -27.9 ± 0.5
C/C=C/[Si](C)(C)C.F → CC(F)C[Si](C)(C)C: 41.3 ± 0.6, -14.9 ± 0.6
C=C(C)C(C)=O.P → CC(=O)C(C)CP: 41.7 ± 0.5, -20.9 ± 0.5
C=C/C=C\OC.S → C/C=C/C(S)OC: 42.7 ± 0.5, -18.4 ± 0.5
C/C=C\Br.Cl → CCC(Cl)Br: 43.4 ± 0.3, -16.7 ± 0.3
Br.C=C/C=C\S(C)(=O)=O → CS(=O)(=O)/C=C\CCBr: 43.4 ± 0.6, -17.8 ± 0.7
C=C(C)CC.c1ccoc1 → C/C=C(/C)CC1CC=CO1: 43.5 ± 0.4, -7.8 ± 0.4
C/C=C/CF.c1cc[nH]c1 → C=C[C@@H](CF)[C@H]1CC=CN1: 46.7 ± 0.7, 2.4 ± 0.7
C/C=C/SC.CC(=O)O → C=CC(SC)C(C)(O)O: 46.9 ± 0.6, 3.8 ± 0.6
C#CCC(=C)C.S → C=C(C)CC(=C)S: 49.0 ± 0.6, -35.7 ± 0.5
C=C(C)C=O.c1ccncc1 → C=C(C=O)CC1C=NC=CC1: 50.7 ± 0.8, 11.2 ± 0.8
C=C(C)c1cccs1.P → C=C(C)[C@@H]1C=C[C@@H](P)S1: 51.2 ± 0.6, -0.8 ± 0.6
C#[N+][O-].C=C/C=C/C(F)F → C/C=C/C(C#[N+][O-])C(F)F: 52.4 ± 0.8, -24.0 ± 0.7
C=C(C)/C=C/C.CO → CC(C)=CC(C)CO: 52.8 ± 2.0, -23.8 ± 0.3
C=C(C)C#N.Oc1ccccc1 → CC(C#N)COc1ccccc1: 54.0 ± 0.8, -13.1 ± 0.8
C=C(C)C#CC.c1ccoc1 → CC(C)=C=C(C)c1ccoc1: 55.3 ± 0.4, -26.6 ± 0.5
C=CC.C=CO → C=COCCC: 57.1 ± 0.2, -16.4 ± 0.3
C=C/C=C\C(F)F.O → C/C=C\C(O)C(F)F: 57.6 ± 0.6, -11.1 ± 0.6
C=C/C=C\C(F)(F)F.F → C=CCC(F)C(F)(F)F: 59.5 ± 0.6, -10.2 ± 0.6
C=C/C=C\C.[SiH4] → C/C=C\C(C)[SiH3]: 59.8 ± 0.4, -26.8 ± 0.4